Calculated reaction energies (electronic energies, gas phase; relative to separate molecules; products apart, ions in contact; closed-shell steps only; machine-learned potential)

reaction, reaction energy (kcal/mol)
C[C@@H]1OC[C@H]2[C@H](C)[C@@]12C>>CCC1COC(C)=C1C,-10.5 ± 0.4
C[C@@H]1OC[C@H]2[C@H](C)[C@@]12C>>CC[C@]1(C)C=CO[C@H]1C,-6.8 ± 0.4
CC(=N)OC(F)(F)F.[CH2-][S+](C)C>>CC#N.C[S+](C)C.[O-]C(F)(F)F,-41.9 ± 0.9
C=C=CC(C)S>>C=C[C@@H]1S[C@H]1C,-16.5 ± 0.4
C=C=CC(C)S>>C#CC.CC=S,+22.2 ± 0.4
C=C=CC(C)S>>CC1=CC(C)S1,-16.8 ± 0.4
C=C=CC(C)S>>C#CC.C=CS,+24.9 ± 0.4
C=C=CC(C)S>>C#C/C=C\C.S,+18.6 ± 0.4